Calculated barriers for different R in [R]NC(C)=O with silane (electronic energies, gas phase; reactants and products apart; closed-shell steps only; lowest routes found; machine-learned potential)

R = hydroxy: CC(=O)NO.[SiH4] → CC=O.ON[SiH3]

barrier, reaction energy (eV)
- nitro  2.07 ± 0.02  -0.59 ± 0.02
- benzyl  1.89 ± 0.04  0.06 ± 0.04
- acetoxy  1.91 ± 0.03  -0.10 ± 0.03
- difluoromethyl  2.15 ± 0.03  -0.20 ± 0.02
- hydroxy  1.75 ± 0.02  0.06 ± 0.02
- phenyl  2.12 ± 0.03  -0.18 ± 0.03
- H  1.98 ± 0.02  -0.13 ± 0.02